Calculated reactions (gas phase, no zero-point energy; closed-shell steps only; machine-learned potential, ±0.09 eV)

Reactions of C[C@@]1(F)C[C@@H]2O[C@@H]2C1=O
* CC(F)(C=O)CC=C=O, barrier 2.71 eV